Computed reactions, easiest found (gas phase, no zero-point energy; relative to separate molecules; products apart, ions in contact; closed-shell steps only; machine-learned potential)

reactant: CNP(=[NH2+])=C([O-])OC
product: C/N=P/C(=O)OC.N
reaction energy: 162 ± 2 kJ/mol
barrier: 193 ± 2 kJ/mol

reactant: CNP(=[NH2+])=C([O-])OC
product: COC1(O)N(C)P1N
reaction energy: 129 ± 2 kJ/mol
barrier: 241 ± 2 kJ/mol

reactant: CNP(=[NH2+])=C([O-])OC
product: CNP=N.COC=O
reaction energy: 82 ± 2 kJ/mol
barrier: 286 ± 2 kJ/mol

reactant: NC/C(S)=C/F.OC1CCO1
product: NC[C@@](S)(CF)O[C@H]1CCO1
reaction energy: -70 ± 3 kJ/mol
barrier: 186 ± 3 kJ/mol

reactant: NC/C(S)=C/F.OC1CCO1
product: NC[C@@](S)(CF)O[C@@H]1CCO1
reaction energy: -64 ± 3 kJ/mol
barrier: 192 ± 3 kJ/mol

reactant: NC/C(S)=C/F.OC1CCO1
product: NC[C@@H](S)[C@H](F)O[C@@H]1CCO1
reaction energy: -99 ± 3 kJ/mol
barrier: 225 ± 3 kJ/mol

reactant: NC/C(S)=C/F.OC1CCO1
product: NC[C@@H](S)[C@H](F)O[C@H]1CCO1
reaction energy: -80 ± 3 kJ/mol
barrier: 240 ± 3 kJ/mol

reactant: NC/C(S)=C/F.OC1CCO1
product: NC/C(S)=C(/F)CCC(O)O
reaction energy: -159 ± 3 kJ/mol
barrier: 246 ± 3 kJ/mol

reactant: CCC#C[C@@H](C)[C@]1(C)CN1
product: [CH2-]/[NH+]=C(/C)C(C)C#CCC
reaction energy: 100 ± 3 kJ/mol
barrier: 216 ± 3 kJ/mol

reactant: CCC#C[C@@H](C)[C@]1(C)CN1
product: CC1=NC1.CC=C=CCC
reaction energy: 126 ± 3 kJ/mol
barrier: 239 ± 3 kJ/mol

reactant: CCC#C[C@@H](C)[C@]1(C)CN1
product: CCC#CC(C)/C(C)=N/C
reaction energy: -41 ± 3 kJ/mol
barrier: 280 ± 3 kJ/mol

reactant: CCC#C[C@@H](C)[C@]1(C)CN1
product: C=C1CN1.CC=C=CCC
reaction energy: 160 ± 3 kJ/mol
barrier: 315 ± 3 kJ/mol

reactant: CCC#C[C@@H](C)[C@]1(C)CN1
product: CCC#C[C@@H](C)[C@]1(C)[CH-][NH2+]1
reaction energy: 211 ± 3 kJ/mol
barrier: 315 ± 3 kJ/mol

reactant: CCC#C[C@@H](C)[C@]1(C)CN1
product: C.CCC#CC(C)C1=NC1
reaction energy: 116 ± 3 kJ/mol
barrier: 447 ± 3 kJ/mol

reactant: CC1=C(/C=C\N)C1
product: CC1C/C1=C/C=N
reaction energy: -40 ± 2 kJ/mol
barrier: 135 ± 2 kJ/mol

reactant: CC1=C(/C=C\N)C1
product: CC(C)=C=CC=N
reaction energy: -71 ± 2 kJ/mol
barrier: 171 ± 2 kJ/mol

reactant: CC1=C(/C=C\N)C1
product: C=CC(=C)/C=C\N
reaction energy: -102 ± 2 kJ/mol
barrier: 287 ± 2 kJ/mol

reactant: CCOCNCN
product: C=NCOCC.N
reaction energy: 56 ± 2 kJ/mol
barrier: 224 ± 2 kJ/mol

reactant: CCOCNCN
product: C=N.CCOCN
reaction energy: 77 ± 2 kJ/mol
barrier: 249 ± 2 kJ/mol

reactant: CCOCNCN
product: C=O.CCNCN
reaction energy: 62 ± 2 kJ/mol
barrier: 316 ± 2 kJ/mol

reactant: C/C(CC(C)O)=N/C=S
product: C[C@@H](O)C[C@]1(C)N=CS1
reaction energy: 18 ± 3 kJ/mol
barrier: 94 ± 3 kJ/mol

reactant: C/C(CC(C)O)=N/C=S
product: CC(=C/C(C)O)/N=C\S
reaction energy: 28 ± 3 kJ/mol
barrier: 125 ± 3 kJ/mol

reactant: C/C(CC(C)O)=N/C=S
product: C=C(C)NC=S.CC=O
reaction energy: 46 ± 3 kJ/mol
barrier: 189 ± 3 kJ/mol

reactant: C/C(CC(C)O)=N/C=S
product: C[C@@H](O)[C@@H]1SC=N[C@@H]1C
reaction energy: -43 ± 3 kJ/mol
barrier: 235 ± 3 kJ/mol

reactant: C/C(CC(C)O)=N/C=S
product: CC1=N[C@@H](S)[C@@](C)(O)C1
reaction energy: -59 ± 3 kJ/mol
barrier: 257 ± 3 kJ/mol

reactant: C/C(CC(C)O)=N/C=S
product: C/C=C/C(C)=N\C=S.O
reaction energy: 55 ± 3 kJ/mol
barrier: 273 ± 3 kJ/mol

reactant: CC[C@@H](C)[C@](C)(F)CC
product: CC/C(C)=C(/C)CC.F
reaction energy: 69 ± 3 kJ/mol
barrier: 244 ± 3 kJ/mol

reactant: CSC(N)(Br)C=O
product: CC(N)(C=O)SBr
reaction energy: -10 ± 2 kJ/mol
barrier: 177 ± 2 kJ/mol

reactant: CSC(N)(Br)C=O
product: C=S.N/C(Br)=C\O
reaction energy: 149 ± 2 kJ/mol
barrier: 199 ± 2 kJ/mol

reactant: CSC(N)(Br)C=O
product: C[SH+]C(=N)C=O.[Br-]
reaction energy: 164 ± 2 kJ/mol
barrier: 247 ± 2 kJ/mol

reactant: CSC(N)(Br)C=O
product: CBr.NC(=S)C=O
reaction energy: 22 ± 2 kJ/mol
barrier: 273 ± 2 kJ/mol

reactant: CSC(N)(Br)C=O
product: CSC(=N)Br.[C-]#[O+].[H][H]
reaction energy: 119 ± 2 kJ/mol
barrier: 324 ± 2 kJ/mol

reactant: NN(O)[C@@H]1CC[C@@]1([SiH3])/C=N/O
product: N=N[C@@H]1CC[C@@]1([SiH3])/C=N/O.O
reaction energy: -68 ± 3 kJ/mol
barrier: 123 ± 3 kJ/mol

reactant: NN(O)[C@@H]1CC[C@@]1([SiH3])/C=N/O
product: N.O=N[C@@H]1CC[C@@]1([SiH3])/C=N/O
reaction energy: 28 ± 3 kJ/mol
barrier: 192 ± 3 kJ/mol

reactant: COC(C)(O)O.ON=C=S
product: COC(C)(O)O/C(S)=N\O
reaction energy: -64 ± 3 kJ/mol
barrier: 125 ± 3 kJ/mol

reactant: OC(S)C#C/C=C/F
product: F/C=C/C#CC=S.O
reaction energy: 33 ± 2 kJ/mol
barrier: 172 ± 2 kJ/mol

reactant: OC(S)C#C/C=C/F
product: O=CC#C/C=C/F.S
reaction energy: 45 ± 2 kJ/mol
barrier: 190 ± 2 kJ/mol

reactant: OC(S)C#C/C=C/F
product: OC=C=C(S)/C=C/F
reaction energy: -7 ± 2 kJ/mol
barrier: 220 ± 3 kJ/mol

reactant: OC(S)C#C/C=C/F
product: OC(=C=CS)/C=C/F
reaction energy: -19 ± 2 kJ/mol
barrier: 277 ± 2 kJ/mol

reactant: OC(S)C#C/C=C/F
product: OC=C=C=C=CF.S
reaction energy: 156 ± 2 kJ/mol
barrier: 288 ± 2 kJ/mol

reactant: OC(S)C#C/C=C/F
product: OC(S)=C=C=CCF
reaction energy: 22 ± 2 kJ/mol
barrier: 290 ± 2 kJ/mol

reactant: OC(S)C#C/C=C/F
product: C#C/C=C/F.O=CS
reaction energy: 37 ± 2 kJ/mol
barrier: 309 ± 2 kJ/mol

reactant: CC(COO)S/C(CN)=N/S
product: C=CCOO.NCC(=S)NS
reaction energy: 70 ± 3 kJ/mol
barrier: 200 ± 3 kJ/mol

reactant: CC(COO)S/C(CN)=N/S
product: CC(COO)S/C(CN)=[NH+]/[S-]
reaction energy: 30 ± 3 kJ/mol
barrier: 215 ± 3 kJ/mol

reactant: CC(COO)S/C(CN)=N/S
product: C/C(CO)=[S+]/C(CN)=N/S.[OH-]
reaction energy: 113 ± 9 kJ/mol
barrier: 239 ± 4 kJ/mol